Substituent effects on [R]C(C=C)SC=CC=O ([3,3] sigmatropic shift), computed (gas phase, no zero-point energy; lowest routes found; ±0.8 kcal/mol)

R = allyl: C=CCC(C=C)S/C=C/C=O → C=CC/C=C/CC(C=O)C=S

barrier, kcal/mol
C=CC(S/C=C/C=O)C1CC1 → O=CC(C=S)C/C=C/C1CC1: 25.8
C=CC(S/C=C/C=O)C(C)(C)C → CC(C)(C)/C=C/CC(C=O)C=S: 26.5
C=CC(CF)S/C=C/C=O → O=CC(C=S)C/C=C/CF: 27.1
C=CCS/C=C/C=O → C=CCC(C=O)C=S: 28.4
C=CC(S/C=C/C=O)C(C)=O → CC(=O)/C=C/CC(C=O)C=S: 31.3
C=CCC(C=C)S/C=C/C=O → C=CC/C=C/CC(C=O)C=S: 32.1